Isomers, calculated energies in kcal/mol (gas phase, electronic energies; best shapes found; from a machine-learned potential, ±0.6 kcal/mol)

CC(=O)/N=C/[C@@H]1C=CS[C@@H]1O  0
CC(=O)N[C@@H]1[C@@H](C=O)[C@@H]1C=S  7
CC1=N[C@@H]2[C@@H](C=O)[C@@H]2[C@H](S)O1  11
CC(=O)/N=C/C(C=O)/C=C\S  11
CC(=O)/N=C/[C@@H]1[C@H](O)[C@@H]1C=S  22

---

CB(CP)C(C)C  0
CCB(P)C(C)C  0
CCPBC(C)C  7
CC(C)C(C)BP  9
CC(C)BC(C)P  9

---

N=C([O-])CCC=O  0
N=C([O-])/C=C\CO  6
N/C([O-])=C/CC=O  10
N/C([O-])=C/C=C/O  19
[NH-]/C(O)=C/CC=O  25
NC1=[C-]CC(O)O1  58

---

N[C@@H]1NNC=N[C@H]1O  0
O[C@@H]1N[C@@H]2NN[C@H]1N2  9
N=CNNC(N)C=O  11
N=CC(O)/N=C\NN  23
[NH3+]C1NNC=N[C-]1O  73

---

CC#CC(C)COC  0
CO/C(C)=C1\CC1C  1
CC=C=C(C)COC  1
C/C=C1/CC1COC  8

---

N=C/C=C(/Cl)C=C=S  0
S=C=C=C(Cl)C1CN1  27
C=[NH+]/C=C(/Cl)C#C[S-]  27
ClC1=CCNSC#C1  35
SC1=C=C(Cl)C2CN12  53
SC#C[C@]1(Cl)[C@@H]2N[C@@H]21  67

---

O=C1OCCC1CO  0
C=CCCOC(=O)O  5
O=C1OCCCCO1  6
O=C(O)OCC1CC1  10
OC1OCC=CCO1  29

---

CCCSC(=S)C(N)CC=O  0
CCCSC(=S)C(N)C(C)=O  1
CCCSC(=S)[C@@H](N)[C@@H]1CO1  23

---

N#CNC(=O)CC=S  0
O=C1CCSN=C=N1  14
N#CNSCC=C=O  22
OC1=CCSN=C=N1  31

---

N#C/N=C1/ONCC1Br  0
N=C=NC1=C(Br)CNO1  17
N#CN[C@@]12ON1C[C@@H]2Br  29